Calculated reactions, lowest barriers found (gas phase, no zero-point energy; reactants and products apart)

reaction, barrier, reaction energy (kcal/mol)
CC1(C)CCCC1(Br)C(=S)S >> C=C(C)CCCC(Br)=C(S)S  48.3 ± 0.8  21.8 ± 0.8
CC1(C)CCCC1(Br)C(=S)S >> C=CCC(C)(C)C(Br)=C(S)S  62.5 ± 0.8  29.6 ± 0.8
CC1(C)CCCC1(Br)C(=S)S >> CC1(C)CC[C@H](Br)[C@@]12S[C@H]2S  93.1 ± 0.8  4.2 ± 0.8
BCC(=C)C=N.NC1=C(N)OC1 >> BCC(=C)[C@H](N)[C@]1(N)COC1=N  13.7 ± 0.8  -35.8 ± 0.9
BCC(=C)C=N.NC1=C(N)OC1 >> BCC1=CN[C@]2(N)OC[C@]2(N)C1  22.8 ± 0.9  -48.9 ± 0.8
BCC(=C)C=N.NC1=C(N)OC1 >> BC/C(=C/[NH-])CC1(N)COC1=[NH2+]  30.8 ± 2.2  28.2 ± 2.2
C=C/C(O)=C(\ON)C(F)F >> C=CC(=O)/C(=C\F)ON.F  37.3 ± 0.7  14.8 ± 0.7
C=C/C(O)=C(\ON)C(F)F >> NC/C=C(/O)C(=O)C(F)F  41.0 ± 0.7  -42.0 ± 0.7
C=C/C(O)=C(\ON)C(F)F >> NOC(=C\F)/C(O)=C\CF  74.7 ± 0.7  10.5 ± 0.7
BC1OC(=CC(C)=O)O1 >> CC(=O)/C=C1/O[BH2-]C=[O+]1  9.8 ± 0.6  -30.1 ± 0.6
CC1(C#CF)CP1 >> CC1=C=C(F)PC1  42.9 ± 0.5  2.1 ± 0.5
CC1(C#CF)CP1 >> CC(=C=CF)C=P  74.0 ± 2.1  -14.9 ± 0.5
C=NC=C=C=O >> O=C=C1C=NC1  27.7 ± 0.4  -4.6 ± 0.4
C=NC=C=C=O >> OC#CC1C=N1  104.8 ± 0.4  36.5 ± 0.4
ClC1(Cl)NS1 >> [S-][NH+]=C(Cl)Cl  28.0 ± 0.4  -2.7 ± 0.4
ClC1(Cl)NS1 >> Cl.ClC1=NS1  47.5 ± 0.3  16.7 ± 0.3
ClC1(Cl)NS1 >> N=C(Cl)SCl  51.5 ± 2.0  -25.1 ± 0.4
CSCC(=O)P.C[C@]12O[C@H]1[C@H]2O >> CSCC(=O)[PH2]1OC2(C)C(O)C12  40.7 ± 0.9  -33.9 ± 0.8